[1,3] shift of a group, calculated barrier (electronic energies, gas phase; closed-shell steps only; from a machine-learned potential)

(barrier; eV)
COOc1ncccc1C=O | COC1(C=O)C=CC=NC1=O | 0.99 ± 0.09
O=NOc1ccccn1 | O=NC1C=CC=NC1=O | 1.07 ± 0.03
C=C1BCC=NP1CC | C=CN1BC(=C)P1CC | 1.21 ± 0.03
CC1=CONC1F | C[C@@]1(C=O)N[C@@H]1F | 1.47 ± 0.09
C/C(CN)=C1/SSC1O | C[C@@]1(CN)S[C@@H](O)C1=S | 2.02 ± 0.09
COC(C)/C=C(\S)N(C)O | C/N=C(/S)[C@@H](O)[C@H](C)OC | 2.23 ± 0.03
O=Cc1cccnc1N[N+](=O)[O-] | N=[N+]([O-])Oc1ncccc1C=O | 2.28 ± 0.04
C/[O+]=C(\O)CCCl | C[OH+]C(=O)CCCl | 2.33 ± 0.02
CONC1COSC(=C=N)C1 | CONC1COC(=N)C(=S)C1 | 2.36 ± 0.09
C#CN(C)P(N)CO | CN=C=CP(N)CO | 2.46 ± 0.02
CC(C)/N=C/OCF | CC(C)N(C=O)CF | 2.61 ± 0.02
C[C@@H]1OCC2=C1[C@H](F)SC2 | C=C1CO[C@@H](C)[C@]12S[C@H]2F | 2.64 ± 0.09
CO/C(=C\F)OC[SiH3] | COC(=O)C(F)C[SiH3] | 2.70 ± 0.02
C=C(CCC)PCC | CCCC(=P)CCC | 3.07 ± 0.09
CC(F)C(O)=S | C/C=C(/O)SF | 3.36 ± 0.02